Computed activation energies (gas phase, electronic energies; closed-shell steps only; machine-learned potential)

reaction, barrier (eV)
FC1N=CNO1>>[O-]/[NH+]=C\N=C/F,1.29 ± 0.02
FC1N=CNO1>>F.c1ncon1,2.01 ± 0.02
FC1N=CNO1>>FC1N=CON1,2.09 ± 0.02
FC1N=CNO1>>N=CN1OC1F,2.42 ± 0.09
FC1N=CNO1>>N=CNC(=O)F,2.43 ± 0.09
FC1N=CNO1>>Fc1ncno1.[H][H],2.77 ± 0.02
O=CC(COC(F)(F)F)c1ccc(C(F)(F)F)cc1>>O/C=C(\COC(F)(F)F)c1ccc(C(F)(F)F)cc1,2.97 ± 0.06